Isomers by computed energy, kcal/mol (gas phase, no zero-point energy; best shapes found; machine-learned potential, ±0.6 kcal/mol)

isomer,energy
NOC1CCCCC1=O,0.0
C[C@@H]1CC(=O)[C@@H](ON)C1,3.5
C[C@@]1(O)CC=C[C@H]1ON,13.8
C=CCC(ON)C(=C)O,29.0
C=CCC/C(O)=C\ON,33.9

isomer,energy
C=C1OCNCC1=O,0.0
C=NCC(=O)C(C)=O,1.6
C=C1OCNC=C1O,5.1
C=NCC(=O)C(=C)O,6.1
C=C(O)C(=C)OC=N,10.0
C=C1OCN2CC12O,18.7
C=NCOC(=C)C=O,19.6

isomer,energy
COC1NCCOC1(C)C,0.0
C=CNC(OC)C(C)(C)O,3.3
COC(NCC=O)C(C)C,4.4
C=NC(OC)C(C)(C)OC,19.8
COC1[NH2+]C[CH-]OC1(C)C,74.6

isomer,energy
B[C@@]1(C)N/C(=C/NC)O[C@@H]1C,0.0
[BH3-]CC1=[NH+]/C(=C/NC)OC1C,7.7
B[C@@](C)(N=C=CNC)[C@@H](C)O,20.2